Computed activation energies (gas phase, no zero-point energy; from a machine-learned potential, ±0.6 kcal/mol)

**C=C[C@]12CC[C@@]1(O)SC2**

| product | barrier (kcal/mol) | kind |
|---|---|---|
| C/C=C1/CCC(=O)SC1 | 28.6 |  |
| C=CC1(CS)CCC1=O | 39.6 |  |
| C=CC(=C)CCC(O)=S | 43.4 |  |
| C=CC1(CS)CC=C1O | 49.6 |  |
| C=CC1CCC(=O)SC1 | 69.4 |  |
| C=CC1(CC)CSC1=O | 74.5 |  |